Calculated relative energies of isomers, kcal/mol (gas phase, no zero-point energy; best shapes found; ±0.4 kcal/mol)

O=C1C=C2CCCC2O1 < O=C=C[C@@]12CCC[C@@H]1O2 < O=C=C=C1CCCC1O < C=CC(O)C(=C)C=C=O < CCCC(=C=C=O)C=O < O=CC#CCCCC=O < OC1=C=C2CCCC2O1
0.0, 37.7, 41.3, 45.6, 48.2, 52.3, 60.0

ClC1CCCBO1 < ClCCCC1BO1 < Cl[C@@H]1CC[C@@H]2[BH2-][O+]12
0.0, 37.2, 54.9